Easiest reactions found, calculated (gas phase, electronic energies; products apart; closed-shell steps only)

From ClC/C=C\C=N/c1cccs1
* ClC[C@H]1C=CN=C2SC=C[C@@H]21, activation energy 34.1 ± 0.8 kcal/mol   ΔE = -9.0 ± 0.8 kcal/mol
* ClCC=C=C/N=C1\CC=CS1, activation energy 47.4 ± 0.8 kcal/mol   ΔE = 26.0 ± 0.8 kcal/mol
* ClC/C=C1\CN=C2SC=CC21, activation energy 68.6 ± 2.1 kcal/mol   ΔE = 1.9 ± 0.8 kcal/mol
* ClC/C=C\[C]Nc1cccs1, activation energy 81.4 ± 0.8 kcal/mol   ΔE = 35.9 ± 0.8 kcal/mol

* * *

From C=C/C=N\[SiH3]
* C/C=C\N=[SiH2], activation energy 32.3 ± 0.4 kcal/mol   ΔE = 15.2 ± 0.3 kcal/mol
* [SiH2]=NC1CC1, activation energy 56.8 ± 2.0 kcal/mol   ΔE = 27.0 ± 0.3 kcal/mol
* C1=CN[SiH2]C1, activation energy 62.5 ± 0.4 kcal/mol   ΔE = -26.2 ± 0.3 kcal/mol
* C1=N[SiH2]CC1, activation energy 66.5 ± 0.3 kcal/mol   ΔE = -24.3 ± 0.3 kcal/mol
* C1=C[SiH2]N=C1.[H][H], activation energy 72.8 ± 0.5 kcal/mol   ΔE = 11.0 ± 0.3 kcal/mol

* * *

From N=C/C=C\OC(F)(F)F
* FC(F)(F)OC1C=CN1, activation energy 66.8 ± 0.7 kcal/mol   ΔE = 19.3 ± 0.6 kcal/mol
* N=C/C=C\F.O=C(F)F, activation energy 77.5 ± 0.6 kcal/mol   ΔE = 11.4 ± 0.6 kcal/mol
* NC=C=COC(F)(F)F, activation energy 94.1 ± 0.6 kcal/mol   ΔE = 18.8 ± 0.6 kcal/mol
* C#N.C=COC(F)(F)F, activation energy 109.0 ± 0.7 kcal/mol   ΔE = 11.9 ± 0.6 kcal/mol